Calculated barriers (electronic energies, gas phase; relative to separate molecules; closed-shell steps only; machine-learned potential)

COC(C)(CO)CS
1. C/C(=C/S)CO.CO; barrier 64.5 ± 0.6 kcal/mol  (loss of methanol)
2. C/C(=C\S)CO.CO; barrier 64.7 ± 0.6 kcal/mol  (loss of methanol)
3. C=C(CO)CS.CO; barrier 66.3 ± 0.6 kcal/mol  (loss of methanol)
4. C/C(=C\O)CS.CO; barrier 71.0 ± 0.6 kcal/mol  (loss of methanol)
5. C=S.COC(C)CO; barrier 80.9 ± 0.6 kcal/mol
6. C=O.CC(CO)CS; barrier 84.4 ± 2.1 kcal/mol  (loss of formaldehyde)
7. C=O.COC(C)CS; barrier 96.4 ± 0.6 kcal/mol  (loss of formaldehyde)
8. CCC(O)(CS)OC; barrier 100.4 ± 0.6 kcal/mol

C[C@@]12C[C@@]1(C)C2.FCS
1. C=C(C)CC(C)SCF; barrier 36.6 ± 0.7 kcal/mol